Computed reactions, easiest found (gas phase, electronic energies; products apart; ±0.6 kcal/mol)

Reactant: CC(C)(CO)[Si](C)(C)F
Product: C=C(C)C.C[Si](C)(O)F
Barrier: 44.0 kcal/mol
Reaction energy: -19.4 kcal/mol

Reactant: CC(C)(CO)[Si](C)(C)F
Product: CC(C)(O)C[Si](C)(C)F
Barrier: 85.5 kcal/mol
Reaction energy: -6.6 kcal/mol

Reactant: CC(C)(CO)[Si](C)(C)F
Product: C=O.CC(C)[Si](C)(C)F
Barrier: 91.2 kcal/mol
Reaction energy: 20.2 kcal/mol